Partners for CP(C)/C=C\O: lowest computed barriers found (electronic energies, gas phase; reactants and products apart; closed-shell steps only; ±0.7 kcal/mol)

hydroxylamine: CP(C)CC(O)ON, barrier 50.8 kcal/mol, ΔE -18.1 kcal/mol
vinyl alcohol: CP(C)CC(O)CC=O, barrier 27.3 kcal/mol, ΔE -27.1 kcal/mol
boron trifluoride: CP(C)[C@@H](B(F)F)[C@H](O)F, barrier 23.8 kcal/mol, ΔE 15.0 kcal/mol
performic acid: CP(C)[C@@H]1O[C@@H]1O.O=CO, barrier 14.3 kcal/mol, ΔE -48.0 kcal/mol
pyrrole: CP(C)[C@@H](C=O)[C@H]1CC=CN1, barrier 38.4 kcal/mol, ΔE -4.9 kcal/mol